Loss of carbon monoxide, calculated (gas phase, no zero-point energy; products apart; closed-shell steps only)

reaction energy, barrier in kcal/mol
CC#CC(=C=O)CO | C=CC#CCO.[C-]#[O+] | 4.8 ± 0.3 | 76.2 ± 0.4
CC/C(O)=C(\F)C(=O)F | CCC(O)=C(F)F.[C-]#[O+] | 25.9 ± 0.6 | 88.1 ± 0.6
CC(=O)[SiH](C=N)C(C)(C)C | C[SiH](C=N)C(C)(C)C.[C-]#[O+] | -4.3 ± 0.7 | 53.6 ± 0.7
CC/C=C(/NN)SC=O | CC/C=C(\S)NN.[C-]#[O+] | 4.3 ± 0.6 | 53.2 ± 0.6